Isomers, calculated energies in eV (electronic energies, gas phase; best shapes found; machine-learned potential)

| isomer | energy |
|---|---|
| CS(=O)(=O)CC(=N)Oc1ccccc1 | 0.00 |
| CS(=O)(O)=CC(=N)Oc1ccccc1 | 1.66 ± 0.04 |
| CS1(=O)(O)CC(Oc2ccccc2)=N1 | 2.59 ± 0.04 |

---

| isomer | energy |
|---|---|
| N=CCCl | 0.00 |
| N/C=C/Cl | 0.11 ± 0.01 |
| ClC1CN1 | 0.72 ± 0.01 |
| C=CNCl | 1.23 ± 0.01 |